Loss of methanethiol: 10 computed examples (gas phase, no zero-point energy; reactants and products apart; closed-shell steps only; machine-learned potential)

(barrier, reaction energy; kcal/mol)
CSC(N)(O)F.OC(O)=CF | CS.NC(=O)F.O=C(O)CF | 18 ± 1 | -30 ± 1
CSC/C(F)=C\S | C=C(F)C=S.CS | 32 ± 1 | 20 ± 1
CCC(O)(C#CP)SC | CCC(=O)C#CP.CS | 44 ± 1 | 11 ± 1
CSC1(O)C/C1=C(/C)Cl | C/C(Cl)=C1/CC1=O.CS | 53 ± 1 | 23 ± 1
CSC(C[SiH3])CBr | CS.[SiH3]/C=C\CBr | 70 ± 1 | 25 ± 1
CSC(C[SiH3])CBr | CS.[SiH3]/C=C/CBr | 70 ± 1 | 23 ± 1
CSC(C[SiH3])CBr | CS.[SiH3]C/C=C/Br | 72 ± 2 | 25 ± 1
C/C(=C\N)C(O)(F)CS | C/C(=C\N)C(=O)F.CS | 82 ± 1 | 1 ± 1
CSC1(C(C)F)CC1 | CC(F)=C1CC1.CS | 88 ± 2 | 35 ± 1
CCCC/C(C)=C(/Cl)SC | CCCC1C(C)=C1Cl.CS | 105 ± 2 | 55 ± 1